Loss of formaldehyde, calculated (gas phase, no zero-point energy; products apart, ions in contact; closed-shell steps only; ±3 kJ/mol)

(barrier, reaction energy; kJ/mol)
C=C[C@H](F)/C=N\[C@H](C)OC | C=CC(F)C/N=C\C.C=O | 252 | 50
COC/C=C(/C)N=O | C=CC(C)N=O.C=O | 219 | 58
N#[N+]c1cccc(CO)c1 | C=O.N#[N+]c1ccccc1 | 384 | 64
CCC#CC(=C=C=O)OC | C=O.CCC#CC#CC=O | 241 | 94
COC1=CCCC(OC)C1=O | C=O.COC1=CCCC=C1O | 257 | 74
CSC(C)(O)C(=O)NOCO | C=O.CSC(C)(O)C(=O)NO | 209 | 62